Hydrogen shift: 10 computed examples (gas phase, electronic energies; closed-shell steps only; from a machine-learned potential)

(barrier, reaction energy; kcal/mol)
CCCC1=C(Br)OCC1 | CCCC1=C(Br)[OH+]C[CH-]1 | 84.2 ± 0.7 | 67.8 ± 0.6
CCC1=NN(C)C(C)O1 | CCC1[N-][N+](C)=C(C)O1 | 62.3 ± 0.6 | 28.1 ± 0.6
CO[C@@H]1NC[C@H](Br)S1 | COC1[NH2+]C[C-](Br)S1 | 73.7 ± 0.6 | 66.9 ± 0.6
N=C=C1C[BH2-][OH+]C2CCN12 | N=C=C1C[BH2-]OC2CC[NH+]12 | 29.0 ± 0.7 | -4.0 ± 0.7
C=C[Si@@]1(Br)NN[C@@H](C)C1=O | C=C[Si]1(Br)[NH2+]NC(C)=C1[O-] | 65.5 ± 0.7 | 42.5 ± 0.7
C=CC1=NOCC1Cl | C=CC1=C(Cl)C[OH+][N-]1 | 75.7 ± 0.6 | 62.3 ± 0.6
C=CCC[C@@H]1C[C@@](C)(F)O1 | C=CCC[C@@H]1[CH-][C@@](C)(F)[OH+]1 | 94.0 ± 0.7 | 85.3 ± 0.7
CC1=CNC(F)CS1 | CC1=C[N-]C(F)C[SH+]1 | 58.1 ± 0.6 | 50.4 ± 0.6
CC1=CNC(F)CS1 | CC1=C[NH2+]C(F)[CH-]S1 | 78.2 ± 0.6 | 68.6 ± 0.6
SC1=C2N[C@@H]2CN[C@@H]1CCl | SC1=C2[NH2+][C@@H]2[CH-]N[C@@H]1CCl | 71.8 ± 0.8 | 59.9 ± 2.1